Calculated reaction path (electronic energies, gas phase; machine-learned potential, ±0.06 eV)

S=C1OC[C@@H]2P[C@]12Cl → PC1=C(Cl)C(=S)OC1

12
reactant, positions in Å
S -0.005 -2.289 2.045
C 0.214 -1.073 1.010
O 1.394 -0.444 0.838
C 1.394 0.380 -0.348
C -0.057 0.564 -0.714
P -1.099 1.356 0.609
C -0.800 -0.426 0.122
Cl -2.075 -1.413 -0.512
H 1.940 -0.152 -1.127
H 1.914 1.301 -0.096
H -0.327 0.697 -1.751
H -2.224 1.470 -0.237

12
transition state, 1.74 eV above the reactant
S 0.288 -3.031 1.258
C 0.375 -1.518 0.660
O 1.543 -0.828 0.551
C 1.279 0.525 0.146
C -0.168 0.546 -0.318
P -0.975 2.125 -0.761
C -0.685 -0.691 0.172
Cl -2.296 -1.158 0.071
H 1.995 0.796 -0.625
H 1.414 1.171 1.014
H -0.242 0.495 -1.473
H -2.259 1.536 -0.855

12
product, -0.26 eV relative to the reactant
S 0.264 -2.933 1.776
C 0.367 -1.516 1.003
O 1.524 -0.854 0.790
C 1.273 0.368 0.083
C -0.205 0.406 -0.143
P -1.090 1.810 -0.859
C -0.708 -0.708 0.411
Cl -2.337 -1.180 0.457
H 1.836 0.345 -0.850
H 1.631 1.197 0.696
H -0.234 1.982 -1.969
H -2.052 1.053 -1.558

Bond lengths, start to saddle to product (Å; atoms in order): C5-H11 1.08, 1.16, 2.41; P6-C7 1.87, 2.98, 2.85; P6-H11 2.57, 1.92, 1.41